Computed reactant, transition state and product (electronic energies, gas phase; ±0.5 kcal/mol)

CC(F)N=C=C=CCl → C=CF.N#C/C=C/Cl

Reactant (Å):
C -1.721 0.497 0.816
C -0.654 -0.295 1.528
F -1.237 -1.043 2.523
N 0.012 -1.223 0.639
C 0.730 -0.813 -0.272
C 1.494 -0.515 -1.247
C 2.258 -0.092 -2.224
Cl 2.554 1.589 -2.524
H -2.247 1.126 1.530
H -2.426 -0.185 0.347
H -1.265 1.124 0.052
H 0.088 0.345 2.007
H 2.770 -0.735 -2.923

Transition state (Å), 38.6 kcal/mol above it:
C -0.642 0.907 0.961
C -0.370 -0.125 1.881
F -1.359 -0.970 2.158
N 0.865 -1.514 1.017
C 0.885 -1.209 -0.132
C 0.548 -0.381 -1.153
C 0.723 -0.292 -2.459
Cl 0.064 1.016 -3.369
H -1.696 1.053 0.760
H -0.209 0.525 -0.162
H -0.083 1.817 1.139
H 0.358 -0.052 2.670
H 1.274 -1.000 -3.061

Product (Å), at -15.4 kcal/mol:
C -0.532 2.203 2.431
C -0.315 1.051 1.823
F -1.052 0.677 0.756
N 1.505 -1.603 0.617
C 0.865 -1.432 -0.333
C 0.056 -1.199 -1.486
C 0.496 -1.551 -2.695
Cl -0.427 -1.286 -4.111
H -1.301 2.880 2.095
H -0.900 -0.722 -1.334
H 0.078 2.466 3.278
H 0.430 0.311 2.077
H 1.454 -2.019 -2.863

Changing bonds at start, saddle and product (Å; atoms numbered as listed): C1–H10 1.09, 1.26, 4.78; C2–N4 1.45, 2.05, 3.44; C6–H10 4.24, 1.54, 1.08


COCC(O)P → COCC=P.O (loss of water)

Reactant (Å):
C 2.348 -0.010 -0.656
O 1.251 -0.349 0.164
C 0.119 0.449 -0.114
C -1.011 -0.074 0.747
O -1.217 -1.453 0.510
P -2.555 0.895 0.431
H 3.163 -0.679 -0.398
H 2.099 -0.133 -1.714
H 2.661 1.023 -0.485
H 0.321 1.501 0.116
H -0.147 0.363 -1.175
H -0.745 0.097 1.798
H -0.345 -1.861 0.535
H -2.876 0.253 -0.786
H -3.395 0.066 1.202

Transition state (Å), 49.9 kcal/mol above it:
C 2.269 -0.100 -0.681
O 1.109 -0.428 0.061
C 0.145 0.613 0.022
C -1.084 0.153 0.767
O -1.282 -1.341 0.381
P -2.631 0.859 0.066
H 2.939 -0.951 -0.623
H 2.019 0.099 -1.726
H 2.760 0.779 -0.260
H 0.529 1.521 0.493
H -0.109 0.843 -1.020
H -0.945 0.131 1.842
H -0.473 -1.642 -0.079
H -2.149 -0.967 -0.254
H -3.429 0.518 1.185

Product (Å), at 6.9 kcal/mol:
C 1.705 -0.284 -1.188
O 0.440 -0.279 -0.557
C 0.118 1.006 -0.050
C -1.178 0.926 0.688
O -0.351 -2.395 1.185
P -2.450 1.942 0.316
H 1.897 -1.300 -1.520
H 1.710 0.388 -2.049
H 2.488 0.023 -0.490
H 0.912 1.332 0.633
H 0.061 1.730 -0.872
H -1.218 0.181 1.474
H -0.092 -1.746 0.517
H -1.032 -2.922 0.766
H -3.339 1.487 1.322

Bond lengths, start to saddle to product (Å; atoms in order): C4–O5 1.41, 1.56, 3.46; P6–H14 1.41, 1.91, 5.09; O5–H14 2.71, 1.14, 0.96